Dissociation, calculated (electronic energies, gas phase; products apart, ions in contact; closed-shell steps only)

(reaction energy; kcal/mol)
- NOC(N)(N)C(N)=C=S → NC#C[S-].NOC(N)=[NH2+]: 21.6 ± 0.7
- COC(F)(S)ONSC → COC(F)=[SH+].CSN[O-]: 63.0 ± 2.1
- CCC(N)(Br)OCCS → CCC(=[NH2+])OCCS.[Br-]: -1.1 ± 0.7
- F[B-](F)(F)[NH+]1CC1OC(F)(F)F → FB(F)F.FC(F)(F)OC1CN1: 22.2 ± 0.8
- C=CC(C=[NH2+])CN → C=C/C=C/N.C=[NH2+]: 17.5 ± 0.5
- CCC(C)CN(NO)OO → CCC(C)C/N=[NH+]\O.[O-]O: 23.9 ± 2.1